Computed reactions, easiest found (electronic energies, gas phase; products apart, ions in contact; closed-shell steps only; machine-learned potential)

Reactant: COC[O+](C)CC[Si](C)(C)Cl
Product: C=O.C[O+](C)CC[Si](C)(C)Cl
Barrier: 65.6 ± 0.8 kcal/mol
Reaction energy: 8.0 ± 0.8 kcal/mol


Reactant: CO/C=N/C(C)(C)CO
Product: COC1NC(C)(C)CO1
Barrier: 51.9 ± 0.6 kcal/mol
Reaction energy: -2.7 ± 0.6 kcal/mol

Reactant: CO/C=N/C(C)(C)CO
Product: CN(C=O)C(C)(C)CO
Barrier: 58.4 ± 0.6 kcal/mol
Reaction energy: -12.6 ± 0.6 kcal/mol

Reactant: CO/C=N/C(C)(C)CO
Product: C=O.COCN=C(C)C
Barrier: 60.7 ± 0.6 kcal/mol
Reaction energy: 31.2 ± 0.6 kcal/mol

Reactant: CO/C=N/C(C)(C)CO
Product: C=C(C)CO.COC=N
Barrier: 79.4 ± 0.6 kcal/mol
Reaction energy: 21.8 ± 0.6 kcal/mol

Reactant: CO/C=N/C(C)(C)CO
Product: CC(C)=CO.COC=N
Barrier: 81.1 ± 0.7 kcal/mol
Reaction energy: 17.5 ± 0.6 kcal/mol

Reactant: CO/C=N/C(C)(C)CO
Product: C=O.CO/C=N/C(C)C
Barrier: 98.9 ± 0.6 kcal/mol
Reaction energy: 21.3 ± 0.6 kcal/mol


Reactant: NC(N)ONS
Product: N=CN.[O-][NH2+]S
Barrier: 32.5 ± 0.4 kcal/mol
Reaction energy: 35.7 ± 0.4 kcal/mol

Reactant: NC(N)ONS
Product: N=S.NC(N)O
Barrier: 36.8 ± 0.4 kcal/mol
Reaction energy: -4.0 ± 2.0 kcal/mol

Reactant: NC(N)ONS
Product: N=CN.ONS
Barrier: 39.6 ± 0.5 kcal/mol
Reaction energy: 11.5 ± 0.4 kcal/mol

Reactant: NC(N)ONS
Product: N.N=CONS
Barrier: 55.8 ± 0.4 kcal/mol
Reaction energy: 10.6 ± 0.4 kcal/mol


Reactant: C/C(=C\Cl)[C@H](F)[C@H](O)CO
Product: C/C(=C\Cl)C(C=O)CO.F
Barrier: 54.9 ± 0.7 kcal/mol
Reaction energy: 6.6 ± 0.7 kcal/mol

Reactant: C/C(=C\Cl)[C@H](F)[C@H](O)CO
Product: C[C@H]1[C@H](F)[C@H](O)CO[C@@H]1Cl
Barrier: 70.4 ± 0.7 kcal/mol
Reaction energy: -14.6 ± 0.7 kcal/mol

Reactant: C/C(=C\Cl)[C@H](F)[C@H](O)CO
Product: CC(=C\Cl)/C(F)=C/CO.O
Barrier: 71.8 ± 0.7 kcal/mol
Reaction energy: 9.8 ± 0.7 kcal/mol

Reactant: C/C(=C\Cl)[C@H](F)[C@H](O)CO
Product: C=C(O)C(F)/C(C)=C/Cl.O
Barrier: 74.8 ± 0.7 kcal/mol
Reaction energy: 8.8 ± 0.7 kcal/mol

Reactant: C/C(=C\Cl)[C@H](F)[C@H](O)CO
Product: C[C@H]1[C@H](F)[C@@H](CO)O[C@@H]1Cl
Barrier: 75.0 ± 0.7 kcal/mol
Reaction energy: -12.2 ± 0.7 kcal/mol

Reactant: C/C(=C\Cl)[C@H](F)[C@H](O)CO
Product: C[C@]1(O)[C@@H](Cl)C[C@@H](O)[C@H]1F
Barrier: 85.9 ± 0.8 kcal/mol
Reaction energy: -19.9 ± 0.7 kcal/mol